Calculated reactions, lowest barriers found (gas phase, electronic energies; reactants and products apart; closed-shell steps only; machine-learned potential)

reactant: C#CC1CP1.OCC(O)CO
product: C=C(OC[C@@H](O)CO)[C@H]1CP1
barrier: 212 ± 3 kJ/mol
reaction energy: -136 ± 3 kJ/mol

reactant: C#CC1CP1.OCC(O)CO
product: OC[C@@H](O)CO/C=C/[C@H]1CP1
barrier: 217 ± 3 kJ/mol
reaction energy: -131 ± 3 kJ/mol

reactant: C#CC1CP1.OCC(O)CO
product: C=C(OC(CO)CO)C1CP1
barrier: 235 ± 3 kJ/mol
reaction energy: -132 ± 3 kJ/mol

reactant: C#CC1CP1.OCC(O)CO
product: C#C[C@@H](P)COC[C@@H](O)CO
barrier: 258 ± 3 kJ/mol
reaction energy: -45 ± 3 kJ/mol

reactant: CCC(CC)C(C)=C=CO
product: CCC(CC)/C(C)=C\C=O
barrier: 319 ± 2 kJ/mol
reaction energy: -95 ± 2 kJ/mol

reactant: CCC(CC)C(C)=C=CO
product: C.CCC(C#CC=O)CC
barrier: 344 ± 2 kJ/mol
reaction energy: 54 ± 2 kJ/mol

reactant: CCC(CC)C(C)=C=CO
product: CC#CC=O.CCCCC
barrier: 354 ± 2 kJ/mol
reaction energy: 66 ± 2 kJ/mol

reactant: CCC(CC)C(C)=C=CO
product: CC[C@@H]1CC[C@H](O)C=C1C
barrier: 445 ± 2 kJ/mol
reaction energy: -133 ± 2 kJ/mol

reactant: C#CC(O)(NC)C(O)=S
product: C#CC([O-])([NH2+]C)C(O)=S
barrier: 135 ± 3 kJ/mol
reaction energy: 54 ± 3 kJ/mol

reactant: C#CC(O)(NC)C(O)=S
product: C=C=C(O)NC.O=C=S
barrier: 173 ± 3 kJ/mol
reaction energy: -53 ± 3 kJ/mol

reactant: C#CC(O)(NC)C(O)=S
product: C#CC(=O)C(O)=S.CN
barrier: 180 ± 3 kJ/mol
reaction energy: 60 ± 3 kJ/mol

reactant: C#CC(O)(NC)C(O)=S
product: C#C.CNC(=O)C(O)=S
barrier: 215 ± 3 kJ/mol
reaction energy: -32 ± 3 kJ/mol

reactant: C#CC(O)(NC)C(O)=S
product: C#C/C(=N/C)C(O)=S.O
barrier: 258 ± 3 kJ/mol
reaction energy: 57 ± 3 kJ/mol

reactant: N[C@@H]1S[C@H]1O.O=C1N=NC1O
product: O[C@@H]1S[C@H]1N[C@@]1(O)N=N[C@@H]1O
barrier: 105 ± 3 kJ/mol
reaction energy: -49 ± 3 kJ/mol

reactant: CCCC(C)(CBr)N=S
product: C/C(CBr)=N\S.C=CC
barrier: 153 ± 9 kJ/mol
reaction energy: 18 ± 9 kJ/mol

reactant: C=C(CC)[C-]1C2O[S+]12.C=CP(C)Cl
product: C/C=C(/CC(C)P(C)Cl)[C-]1C2O[S+]12
barrier: 127 ± 4 kJ/mol
reaction energy: -114 ± 4 kJ/mol

reactant: C=C(CC)[C-]1C2O[S+]12.C=CP(C)Cl
product: CC[C@]1([C-]2C3O[S+]23)C[C@@H](P(C)Cl)C1
barrier: 260 ± 4 kJ/mol
reaction energy: -87 ± 4 kJ/mol

reactant: CC1CSS1.N#CC(=C=O)N1NS1
product: N=C=C(C(=O)CC1CSS1)N1NS1
barrier: 275 ± 4 kJ/mol
reaction energy: -52 ± 4 kJ/mol

reactant: CCC(C)=C=C=NC
product: C=C.CC#C/C=N/C
barrier: 226 ± 3 kJ/mol
reaction energy: 91 ± 2 kJ/mol

reactant: CCC(C)=C=C=NC
product: C=N[C]/C=C(\C)CC
barrier: 229 ± 3 kJ/mol
reaction energy: 28 ± 2 kJ/mol

reactant: CCC(C)=C=C=NC
product: C=N[C]/C=C(/C)CC
barrier: 229 ± 3 kJ/mol
reaction energy: 28 ± 2 kJ/mol

reactant: CCC(C)=C=C=NC
product: C=C(C#CNC)CC
barrier: 277 ± 2 kJ/mol
reaction energy: 9 ± 2 kJ/mol

reactant: CO[C@@H](SC)[C@H]1C[SiH2]1
product: CO[SiH2]C/C=C\SC
barrier: 90 ± 2 kJ/mol
reaction energy: -205 ± 2 kJ/mol

reactant: CO[C@@H](SC)[C@H]1C[SiH2]1
product: CO/C(=C\C[SiH3])SC
barrier: 265 ± 2 kJ/mol
reaction energy: -55 ± 2 kJ/mol

reactant: CO[C@@H](SC)[C@H]1C[SiH2]1
product: COC(SC)C(C)=[SiH2]
barrier: 283 ± 2 kJ/mol
reaction energy: 37 ± 2 kJ/mol

reactant: CO[C@@H](SC)[C@H]1C[SiH2]1
product: CSC.O=CC1C[SiH2]1
barrier: 334 ± 2 kJ/mol
reaction energy: -9 ± 2 kJ/mol

reactant: C=C(OC)SCSC
product: COC(=S)CCSC
barrier: 244 ± 9 kJ/mol
reaction energy: -66 ± 2 kJ/mol

reactant: C=C(OC)SCSC
product: C=C(OC)SC.C=S
barrier: 308 ± 9 kJ/mol
reaction energy: 113 ± 2 kJ/mol

reactant: C=C(OC)SCSC
product: C=S.CCC(=S)OC
barrier: 326 ± 9 kJ/mol
reaction energy: 39 ± 2 kJ/mol

reactant: C=C(OC)SCSC
product: COC1(C)CSCS1
barrier: 336 ± 3 kJ/mol
reaction energy: -78 ± 2 kJ/mol

reactant: C=C(OC)SCSC
product: C#CSCSC.CO
barrier: 342 ± 2 kJ/mol
reaction energy: 150 ± 2 kJ/mol

reactant: C=C(OC)SCSC
product: C=C(CSSC)OC
barrier: 349 ± 3 kJ/mol
reaction energy: -31 ± 2 kJ/mol

reactant: C=C(OC)SCSC
product: C=C(OC)SSCC
barrier: 364 ± 3 kJ/mol
reaction energy: -30 ± 2 kJ/mol

reactant: C/C=C(CF)/N=C(/C)Br
product: C[C@@H]1C(CF)=N[C@]1(C)Br
barrier: 183 ± 3 kJ/mol
reaction energy: 26 ± 3 kJ/mol

reactant: C/C=C(CF)/N=C(/C)Br
product: C=CC(=C)/N=C(/C)Br.F
barrier: 260 ± 3 kJ/mol
reaction energy: 37 ± 3 kJ/mol

reactant: C/C=C(CF)/N=C(/C)Br
product: C=C(Br)N/C(=C/C)CF
barrier: 298 ± 3 kJ/mol
reaction energy: 45 ± 3 kJ/mol

reactant: N#C[C@@H]1NC[C@@](F)(N=O)S1
product: C=NC(C#N)S/C(F)=N\O
barrier: 152 ± 3 kJ/mol
reaction energy: 26 ± 3 kJ/mol

reactant: N#C[C@@H]1NC[C@@](F)(N=O)S1
product: N#C[C@@H]1[NH+]=C[C@@](F)(N[O-])S1
barrier: 203 ± 3 kJ/mol
reaction energy: 120 ± 3 kJ/mol

reactant: N#C[C@@H]1NC[C@@](F)(N=O)S1
product: N#CC([S-])NCC(F)=[N+]=O
barrier: 215 ± 9 kJ/mol
reaction energy: 193 ± 9 kJ/mol

reactant: N#C[C@@H]1NC[C@@](F)(N=O)S1
product: F.N#CC1NC=C(N=O)S1
barrier: 286 ± 3 kJ/mol
reaction energy: 18 ± 3 kJ/mol